Computed reactant, transition state and product (gas phase, no zero-point energy; from a machine-learned potential, ±3 kJ/mol)

CC([O-])C(F)(F)F → CC1OC1(F)F.[F-] (loss of fluoride)

Reactant (Å):
C -0.7 -1.1 -0.1
C -0.0 0.1 -0.7
O -0.8 0.9 -1.4
C 0.6 0.9 0.5
F 1.3 2.0 0.2
F -0.3 1.3 1.4
F 1.5 0.1 1.2
H -0.0 -1.8 0.5
H -1.5 -0.8 0.5
H -1.1 -1.7 -1.0
H 0.9 -0.2 -1.2

Transition state (Å), 148 kJ/mol above it:
C -0.7 -1.2 -0.1
C 0.1 0.0 -0.6
O -0.7 1.1 -1.1
C 0.4 1.1 0.3
F 1.2 2.0 0.1
F -0.4 1.4 1.3
F 1.6 0.1 1.5
H 0.0 -1.9 0.4
H -1.5 -0.9 0.6
H -1.1 -1.7 -1.0
H 0.9 -0.3 -1.2

Product (Å), at 59 kJ/mol:
C -0.7 -1.0 0.3
C 0.2 0.0 -0.3
O -0.6 1.2 -0.9
C 0.1 1.4 0.2
F 1.0 2.3 0.2
F -0.7 1.7 1.3
F 2.2 -1.4 -1.2
H -0.1 -1.7 0.9
H -1.5 -0.7 1.0
H -1.1 -1.6 -0.5
H 1.1 -0.4 -0.8

Bond lengths, start to saddle to product (Å; atoms in order): C4–F7 1.37, 1.96, 3.80; O3–C4 2.38, 1.73, 1.34


CCO/C(=C(/C)F)C(F)F → C=C.CC(F)C(=O)C(F)F (loss of ethylene)

Reactant (Å):
C -1.8 -1.1 -0.9
C -0.7 -0.6 -1.8
O -0.3 0.7 -1.3
C 0.4 0.6 -0.2
C -0.1 1.1 1.0
C 0.5 1.1 2.3
F -1.3 1.5 1.0
C 1.8 0.1 -0.3
F 1.9 -1.2 0.3
F 2.8 0.8 0.3
H -2.7 -0.4 -0.9
H -2.2 -2.1 -1.3
H -1.5 -1.3 0.1
H 0.1 -1.3 -1.8
H -1.1 -0.4 -2.8
H 0.6 2.2 2.7
H -0.1 0.6 3.0
H 1.5 0.7 2.3
H 2.1 0.0 -1.3

Transition state (Å), 193 kJ/mol above it:
C -1.5 -1.1 -0.6
C -1.2 -0.6 -1.9
O 0.2 0.9 -1.6
C 0.7 0.8 -0.4
C -0.2 0.9 0.7
C 0.2 0.8 2.1
F -1.3 1.7 0.5
C 2.0 0.0 -0.3
F 1.8 -1.2 0.1
F 2.8 0.6 0.6
H -2.5 -0.8 -0.2
H -1.2 -2.1 -0.3
H -0.8 -0.3 0.2
H -0.5 -1.1 -2.5
H -1.8 0.2 -2.3
H 0.5 1.8 2.5
H -0.7 0.5 2.7
H 1.0 0.1 2.3
H 2.5 0.0 -1.2

Product (Å), at 26 kJ/mol:
C -1.7 -1.7 -1.3
C -1.1 -1.0 -2.3
O 0.5 1.7 -1.1
C 0.6 0.9 -0.2
C -0.4 0.7 0.9
C 0.2 1.2 2.2
F -1.5 1.4 0.6
C 1.9 -0.0 -0.2
F 1.6 -1.2 0.5
F 2.9 0.7 0.5
H -2.5 -1.2 -0.7
H -1.4 -2.7 -1.0
H -0.6 -0.3 1.0
H -0.4 -1.5 -2.9
H -1.4 0.0 -2.5
H 0.5 2.3 2.1
H -0.5 1.2 3.0
H 1.1 0.7 2.5
H 2.2 -0.2 -1.2

Changing bonds at start, saddle and product (Å; atoms numbered as listed): C1–H13 1.09, 1.31, 2.86; C2–O3 1.44, 2.13, 3.35; C5–H13 2.89, 1.47, 1.09


C/C=C/C(=C=C=S)OC → COC1=CC(C)SC#C1 (ring closure (ring of 6))

Reactant (Å):
C -1.7 -2.1 -1.7
C -0.9 -1.0 -1.2
C -0.6 -0.8 0.1
C 0.2 0.3 0.6
C 0.8 1.3 -0.2
C 1.1 2.0 -1.1
S 1.6 3.0 -2.3
O 0.4 0.3 1.9
C 1.2 1.4 2.5
H -2.0 -2.8 -0.9
H -1.1 -2.7 -2.4
H -2.6 -1.8 -2.2
H -0.5 -0.3 -1.9
H -0.9 -1.5 0.9
H 1.2 1.2 3.5
H 2.2 1.4 2.0
H 0.7 2.3 2.3

Transition state (Å), 168 kJ/mol above it:
C -0.6 -1.8 -2.2
C -0.6 -0.5 -1.4
C -0.4 -0.6 0.0
C -0.2 0.4 0.8
C 0.3 1.6 0.2
C 0.8 1.6 -0.9
S 1.1 0.7 -2.2
O -0.2 0.3 2.2
C 0.5 1.3 2.9
H 0.1 -2.5 -1.9
H -0.5 -1.5 -3.3
H -1.6 -2.2 -2.1
H -1.2 0.3 -1.7
H -0.3 -1.6 0.5
H 0.3 1.1 3.9
H 1.6 1.3 2.7
H 0.1 2.3 2.6

Product (Å), at 148 kJ/mol:
C -0.5 -1.7 -2.2
C -0.5 -0.4 -1.5
C -0.4 -0.6 -0.0
C -0.2 0.4 0.8
C 0.3 1.6 0.2
C 0.8 1.7 -0.9
S 1.0 0.6 -2.2
O -0.3 0.3 2.2
C 0.5 1.3 2.9
H 0.4 -2.3 -2.0
H -0.5 -1.6 -3.3
H -1.4 -2.3 -2.0
H -1.3 0.2 -1.8
H -0.6 -1.6 0.4
H 0.3 1.1 4.0
H 1.6 1.2 2.8
H 0.2 2.3 2.7

Bond lengths, start to saddle to product (Å; atoms in order): C2–S7 4.86, 2.24, 1.88